Computed reactions, easiest found (electronic energies, gas phase; relative to separate molecules; machine-learned potential, ±4 kJ/mol)

# C/C=C1/C=NC1.N=CC1(S)CC1
* C/C=C1\C=N[C@H]1[C@H](N)C1(S)CC1, activation energy 147 kJ/mol, ΔE -92 kJ/mol  (addition)
* C[C@H](C1=CN=C1)[C@@H](N)C1(S)CC1, activation energy 215 kJ/mol, ΔE +60 kJ/mol  (addition)
* C[C@H]1N[C@@H](C2(S)CC2)N2C=C1C2, activation energy 229 kJ/mol, ΔE +154 kJ/mol  ([4+2] cycloaddition)
* C/C=C\C/N=C\N=C\C1(S)CC1, activation energy 360 kJ/mol, ΔE -112 kJ/mol